[4+2] cycloaddition, calculated barrier and reaction energy (electronic energies, gas phase; relative to separate molecules; closed-shell steps only; machine-learned potential)

barrier, reaction energy in kcal/mol
CC1=CC(=N)C1.O/C=C(\Cl)C=S → C[C@]12CC(=N)[C@H]1[C@H](O)C(Cl)=CS2: 6.6 ± 0.8, -34.3 ± 0.8
C=CSCCC.S=C=NC=S → CCCSC1CSC=NC1=S: 22.4 ± 0.8, -29.0 ± 0.8
C=C(Cl)C(C)=O.CC(F)=C=C=O → CC(=O)[C@]1(Cl)C[C@](C)(F)C#CO1: 43.0 ± 0.9, 32.6 ± 0.9
O=C1C(F)=C1F.O=C=C1BC1Cl → O=C1[C@]2(F)C(F)=C2O[C@@]12B[C@@H]2Cl: 55.4 ± 2.2, 22.4 ± 0.9
C=C(Cl)C(C)=O.CC(F)=C=C=O → CC1=C(Cl)C/C(=C(\C)F)C(=O)O1: 15.0 ± 0.8, -49.6 ± 0.8
C=C=C=O.N=C=NCF → FC/N=C1/NCC#CO1: 42.2 ± 0.7, 31.0 ± 0.7
C#CC1=CCC1.COC#CC=S → COC1=C=CSC=C1C1=CCC1: 19.1 ± 0.8, -58.5 ± 0.9
C=C(Cl)C(C)=O.CC(F)=C=C=O → CC(=O)[C@]1(Cl)COC#C[C@]1(C)F: 53.8 ± 0.8, 34.8 ± 0.9
C/C(F)=C/O.NC(N)=CC=O → C[C@]1(F)OC=CC(N)(N)[C@H]1O: 39.1 ± 0.8, -20.1 ± 0.8
C/C(S)=C/O.C/C=N/C=N → C[C@H]1N=CN[C@](C)(S)[C@@H]1O: 49.4 ± 0.7, -34.6 ± 0.7
C=C=N/C=C/N.O/C=N\C=C/S → C=C=N[C@H]1[C@H](N)[C@@H](S)C=N[C@H]1O: 31.4 ± 0.8, -29.8 ± 0.8
C=C(Cl)C(C)=O.CC(F)=C=C=O → CC(F)=C=C1OCC(Cl)=C(C)O1: 37.6 ± 0.8, -0.3 ± 0.8